Isomers by computed energy, kcal/mol (gas phase, no zero-point energy; best shapes found)

| isomer | energy |
|---|---|
| CCB(N)N=C=O | 0 |
| CB1COC(=N)N1 | 33 ± 1 |
| CB1COC(N)=N1 | 39 ± 1 |
| N=C1CB(N)CO1 | 40 ± 1 |
| CB(N)COC#N | 54 ± 1 |
| CB(N)/N=C1\CO1 | 55 ± 1 |
| C=[O+]/[C-]=N/B(C)N | 104 ± 2 |